Addition: 6 computed examples (gas phase, electronic energies; relative to separate molecules; closed-shell steps only; from a machine-learned potential)

(reaction energy; eV)
C#CCC=C.C1=CCC=C1>>C#C[C@@H](C=C)[C@H]1C=CCC1  -0.84 ± 0.02
C=CC1CCC1.C=CO>>CC(CC=O)C1CCC1  -1.46 ± 0.02
C/C=C(/Br)C=O.O[C@@H]1CO[C@H]1S>>C[C@H](/C(Br)=C\O)[C@H]1O[C@@H](S)[C@@H]1O  -0.95 ± 0.04
C=CBr.Nc1ccccc1>>C[C@@H](Br)[C@@H]1C=CC=CC1=N  -0.08 ± 0.03
C#N.C=Cc1ccc(Cl)cc1>>C=C[C@H]1C=C[C@](Cl)(C#N)C=C1  0.63 ± 0.03
C=CC(N)=O.[SiH4]>>N/C(O)=C/C[SiH3]  -0.33 ± 0.02